Calculated reactions, lowest barriers found (gas phase, electronic energies; reactants and products apart; from a machine-learned potential)

From C=C1O[C@@H](N)[C@H](O)[C@@]1(O)F
→ CC(=O)[C@](O)(F)[C@@H](O)C=N: barrier 36.0 ± 0.7 kcal/mol; energy change -1.1 ± 0.7 kcal/mol
→ CC(=O)C(=O)C(O)C=N.F: barrier 42.2 ± 0.7 kcal/mol; energy change 9.1 ± 0.7 kcal/mol  (loss of hydrogen fluoride)
→ C=C1O[C@@H](N)[C@H](O)C1=O.F: barrier 45.0 ± 0.7 kcal/mol; energy change 8.2 ± 0.7 kcal/mol  (loss of hydrogen fluoride)
→ C=C(O)[C@](O)(F)[C@@H](O)C=N: barrier 53.8 ± 0.7 kcal/mol; energy change 10.3 ± 0.7 kcal/mol
→ C=C1OC(N)=CC1(O)F.O: barrier 85.2 ± 0.7 kcal/mol; energy change 10.5 ± 0.7 kcal/mol  (loss of water)

* * *

From CC[C@@](C)(N)C[C@H](C)Cl
→ C/C=C/C(C)(N)CC.Cl: barrier 50.0 ± 0.6 kcal/mol; energy change 18.5 ± 0.6 kcal/mol  (loss of hydrogen chloride)
→ CC[C@@](C)(N)[C@H](C)CCl: barrier 72.7 ± 0.7 kcal/mol; energy change 1.7 ± 0.6 kcal/mol
→ C/C=C(\C)CC(C)Cl.N: barrier 73.2 ± 0.6 kcal/mol; energy change 14.6 ± 0.6 kcal/mol  (loss of ammonia)
→ C=C.C[C-]([NH3+])CC(C)Cl: barrier 85.5 ± 0.6 kcal/mol; energy change 84.9 ± 0.6 kcal/mol  (loss of ethylene)
→ CC(C)Cl.CCC(C)=N: barrier 99.0 ± 0.6 kcal/mol; energy change 12.8 ± 0.6 kcal/mol
→ CC.CC(=N)CC(C)Cl: barrier 100.5 ± 0.6 kcal/mol; energy change 13.4 ± 0.6 kcal/mol  (loss of ethane)
→ C.CCC(=N)CC(C)Cl: barrier 103.5 ± 0.6 kcal/mol; energy change 10.8 ± 0.6 kcal/mol  (loss of methane)

* * *

From CP(C)C1C[NH+]1C(C)(C)C
→ CP(C)[CH+]CNC(C)(C)C: barrier 24.1 ± 0.7 kcal/mol; energy change 11.0 ± 0.7 kcal/mol  (ring opening)
→ CP(C)C/C=[NH+]/C(C)(C)C: barrier 49.8 ± 0.7 kcal/mol; energy change -18.0 ± 0.7 kcal/mol
→ C=[NH+]C(P(C)C)C(C)(C)C: barrier 82.9 ± 2.1 kcal/mol; energy change -0.4 ± 0.7 kcal/mol

* * *

From CC1CPC1=S.CNCNC=O
→ CNCN[C@@H](O)SC1=PC[C@@H]1C: barrier 15.7 ± 0.9 kcal/mol; energy change 2.2 ± 0.8 kcal/mol  (addition)
→ CC(C=S)CPN(C)CNC=O: barrier 39.3 ± 0.8 kcal/mol; energy change -19.8 ± 0.8 kcal/mol

* * *

From C/C=C(/C)C/C=C/S
→ CC[C@@]1(C)C[C@@H]1C=S: barrier 45.7 ± 0.6 kcal/mol; energy change 2.2 ± 0.6 kcal/mol

* * *

From C[C@@H]1CCC[C@@]1(Cl)C(F)=C=O
→ C[C@]12CCC[C@@]1(Cl)[C@]2(F)C=O: barrier 40.9 ± 0.8 kcal/mol; energy change -5.1 ± 0.8 kcal/mol
→ CC1CCCC(Cl)=C(F)C1=O: barrier 66.6 ± 0.8 kcal/mol; energy change -16.9 ± 0.8 kcal/mol  ([1,3] shift of a group)
→ C[C@@H]1[C@@H]2CC[C@@]1(Cl)C(F)=C2O: barrier 73.5 ± 0.8 kcal/mol; energy change -10.8 ± 0.8 kcal/mol